Computed reactions, easiest found (gas phase, electronic energies; relative to separate molecules; products apart, ions in contact; closed-shell steps only; machine-learned potential)

reaction, barrier, reaction energy (kcal/mol)
CCC[C@@H](O)[C@@H](N)OC -> CCCC(O)C=N.CO | 56.0 ± 0.6 | 16.4 ± 0.6
CSC(O)C(C)(C)S -> CC(C)(S)C=O.CS | 46.6 ± 0.6 | 13.5 ± 0.6
CSC(O)C(C)(C)S -> CSC(O)=C(C)C.S | 69.9 ± 0.6 | 17.8 ± 0.6
CSC(O)C(C)(C)S -> C[SH+]C(O)C(C)(C)[S-] | 82.2 ± 0.6 | 41.6 ± 0.6
CSC(O)C(C)(C)S -> CS[C@@](C)(S)[C@@H](C)O | 89.5 ± 0.6 | 1.7 ± 0.6
C[C@@H](O)[C@@](C)(N=O)[C@H](F)NN -> C/C(=N\O)C(F)NN.CC=O | 27.5 ± 0.8 | -3.3 ± 0.8
C[C@@H](O)[C@@](C)(N=O)[C@H](F)NN -> C/C(=N\O)C(C)O.N/N=C\F | 37.4 ± 0.8 | -4.4 ± 0.8
C[C@@H](O)[C@@](C)(N=O)[C@H](F)NN -> C/C(=N/O)C(F)NN.C=CO | 47.5 ± 0.8 | 8.4 ± 0.8
C[C@@H](O)[C@@](C)(N=O)[C@H](F)NN -> C[C@@H](O)[C@@](C)(N=O)[C-](F)N[NH3+] | 73.3 ± 0.8 | 72.5 ± 0.8
COc1ccc(C(Cl)CCC[O-])cc1 -> COc1ccc([C-](Cl)CCCO)cc1 | 9.4 ± 1.0 | 3.5 ± 1.0
COc1ccc(C(Cl)CCC[O-])cc1 -> COc1ccc(/C=C/CCO)cc1.[Cl-] | 22.4 ± 1.0 | -43.8 ± 1.0
COc1ccc(C(Cl)CCC[O-])cc1 -> COc1ccc(C(Cl)C[CH-]CO)cc1 | 42.2 ± 1.0 | 24.9 ± 1.0
COc1ccc(C(Cl)CCC[O-])cc1 -> C1COC1.COc1ccc([CH-]Cl)cc1 | 83.8 ± 1.0 | 40.4 ± 1.0
COc1ccc(C(Cl)CCC[O-])cc1 -> C=C.COc1ccc(C(Cl)C[O-])cc1 | 85.1 ± 1.0 | 17.0 ± 1.0
C=C=C(C)/C(C#N)=N\C -> C=C/C(C)=C(/C#N)N=C | 25.5 ± 0.7 | -20.9 ± 0.6
BrC1C=CC1.CO/N=C(\C)Br -> CON1[C@@H]2C[C@@H](Br)[C@@H]2[C@@]1(C)Br | 36.0 ± 2.1 | -14.0 ± 0.8
BrC1C=CC1.CO/N=C(\C)Br -> C=C(Br)N(OC)[C@H]1C[C@H](Br)C1 | 40.2 ± 0.8 | -13.2 ± 0.8
BrC1C=CC1.CO/N=C(\C)Br -> C=C(Br)N(OC)[C@@H]1CC[C@H]1Br | 41.1 ± 0.8 | -14.6 ± 0.8
CC(C)C(O)=C=C=S -> CC(C)C(=O)C#CS | 38.8 ± 0.6 | 3.9 ± 0.6
CC(C)C(O)=C=C=S -> CCC.O=C=C=C=S | 80.8 ± 0.6 | 1.5 ± 0.6
CC(C)C(O)=C=C=S -> C[C@@H]1C[C@]1(O)C#CS | 82.5 ± 0.6 | 24.5 ± 0.6
N#CCC(Cl)CCC[O-] -> N#C/C=C\CCCO.[Cl-] | 1.6 ± 0.6 | -38.0 ± 0.6
N#CCC(Cl)CCC[O-] -> N#CCC1CCCO1.[Cl-] | 7.7 ± 0.6 | -39.1 ± 0.6
N#CCC(Cl)CCC[O-] -> N#CC[C-](Cl)CCCO | 12.2 ± 0.6 | 10.2 ± 0.6
N#CCC(Cl)CCC[O-] -> N#CC/C=C/CCO.[Cl-] | 24.8 ± 0.7 | -35.6 ± 0.6
N#CCC(Cl)CCC[O-] -> ClC1CCCOC1.[C-]#N | 40.5 ± 0.6 | -4.8 ± 0.6
N#CCC(Cl)CCC[O-] -> N#CCC(Cl)C[CH-]CO | 43.9 ± 0.7 | 23.8 ± 0.6